[R]COC(=O)OC with methanethiol: computed barriers against R (electronic energies, gas phase; relative to separate molecules; lowest routes found; ±0.7 kcal/mol)

R = bromo: COC(=O)OCBr.CS → CO.CSC(=O)OCBr

barrier, kcal/mol
COC(=O)OCC(N)=O.CS → CO.CSC(=O)OCC(N)=O: 48.1
COC(=O)OCP(C)C.CS → CO.CSC(=O)OCP(C)C: 50.1
COC(=O)OCBr.CS → CO.CSC(=O)OCBr: 49.1
C#CCCOC(=O)OC.CS → C#CCCOC(=O)SC.CO: 48.9
COC(=O)OCO.CS → CO.CSC(=O)OCO: 51.2
COC(=O)OC[SiH3].CS → CO.CSC(=O)OC[SiH3]: 48.9
COC(=O)OCC(C)C.CS → CO.CSC(=O)OCC(C)C: 47.5
COC(=O)OCC1CCC1.CS → CO.CSC(=O)OCC1CCC1: 47.4
COC(=O)OCN.CS → CO.CSC(=O)OCN: 51.9
COC(=O)OC.CS → CO.COC(=O)SC: 47.2
COC(=O)OCCO.CS → CO.CSC(=O)OCCO: 47.6